Calculated barriers (gas phase, electronic energies; relative to separate molecules; closed-shell steps only; from a machine-learned potential)

From N#CNC=O.OC1=NNCC1

| product | barrier (kcal/mol) |
|---|---|
| N#C/N=C\[O-].OC1=N[NH2+]CC1 | 10.8 ± 0.8 |

* * *

From C/C=C(/C)N(N)SC

| product | barrier (kcal/mol) |
|---|---|
| C=S.CC/C(C)=N/N | 27.8 ± 0.6 |

* * *

From C/C=C/N(C)P.CC(C)(C)C=O

| product | barrier (kcal/mol) |
|---|---|
| C=C[C@H]([C@@H](O)C(C)(C)C)N(C)P | 41.2 ± 0.8 |
| C/N=C\[C@H](C)[C@@H](OP)C(C)(C)C | 46.9 ± 0.8 |

* * *

From CC(S)C(=O)SS

| product | barrier (kcal/mol) |
|---|---|
| C[C@H]1S[C@]1(O)SS | 37.4 ± 0.5 |
| CC1SC1=O.SS | 47.6 ± 0.5 |
| CC(S)C(=S)OS | 48.1 ± 0.5 |
| C/C(S)=C(\O)SS | 70.6 ± 0.5 |

* * *

From CO/C(Cl)=C\N.FC1NO[SiH2]1

| product | barrier (kcal/mol) |
|---|---|
| CO[SiH2]ONC(F)/C(Cl)=C\N | 42.5 ± 0.8 |

* * *

From C/C=N/[C@H](C[C@@H]1CO1)OC

| product | barrier (kcal/mol) |
|---|---|
| C=O.CC/N=C/CC1CO1 | 47.4 ± 0.7 |
| C=O.CC/N=C\CC1CO1 | 52.2 ± 0.7 |
| C/C=N/C(CC(C)=O)OC | 62.4 ± 2.1 |
| C/C=N/C(CCC=O)OC | 62.8 ± 2.1 |
| C/C=N/C(/C=C/CO)OC | 63.4 ± 0.7 |
| CC=N.CO/C=C/C1CO1 | 71.5 ± 0.7 |

* * *

From C=C(OCOC)OPC

| product | barrier (kcal/mol) |
|---|---|
| C=P.COCOC(C)=O | 37.6 ± 0.6 |
| COCCC(=O)OPC | 57.3 ± 0.6 |
| C=C(O)OCOC.C=P | 66.7 ± 0.6 |

* * *

From OC1(S)C=CNCS1

| product | barrier (kcal/mol) |
|---|---|
| O=C1C=CNCS1.S | 31.4 ± 0.6 |
| O=C(S)/C=C\NCS | 32.7 ± 0.6 |
| OC1([S-])CC=[NH+]CS1 | 35.3 ± 0.6 |
| C=S.N=C/C=C(\O)S | 42.1 ± 0.6 |
| O.S=C1C=CNCS1 | 43.5 ± 0.6 |
| OC1=CC=NCS1.S | 44.3 ± 0.6 |
| C=N/C=C\C(O)(S)S | 53.6 ± 0.6 |

* * *

From C=CC(O)(F)N=C=C(O)Cl

| product | barrier (kcal/mol) |
|---|---|
| N#CC(O)(Cl)C/C=C(/O)F | 18.5 ± 0.7 |
| C=CC(=O)F.N#CC(O)Cl | 22.2 ± 0.7 |
| C=CC(=O)N=C=C(O)Cl.F | 42.4 ± 0.7 |
| C=C=C(O)F.N#CC(O)Cl | 49.5 ± 0.7 |
| C=CC(O)(F)/N=C\C(=O)Cl | 54.6 ± 0.7 |
| C=CC(O)(F)N=C=C=O.Cl | 56.4 ± 2.1 |

* * *

From C/C=C/C(C)(Cl)C/C=C\O

| product | barrier (kcal/mol) |
|---|---|
| C/C=C/C(C)=C\C=C/O.Cl | 36.1 ± 0.7 |
| C[C@H]1C[C@@](C)(Cl)C[C@H]1C=O | 42.1 ± 0.7 |
| C=C[C@H](O)[C@H](C)/C=C(\C)Cl | 43.2 ± 0.7 |
| C=C(/C=C/C)C/C=C\O.Cl | 48.9 ± 0.7 |
| C=C(Cl)/C=C/C.C=CCO | 65.1 ± 0.7 |
| C/C=C/C(C)(Cl)CCC=O | 66.2 ± 0.7 |
| C=CCO.CC=C=C(C)Cl | 78.2 ± 0.7 |

* * *

From C=CON(C)S.ONC/C=C/Br

| product | barrier (kcal/mol) |
|---|---|
| C[C@H](ON(C)S)[C@@H](Br)/C=C\NO | 43.9 ± 0.8 |
| CC(ONC/C=C/Br)ON(C)S | 52.7 ± 0.8 |

* * *

From CC(C)=CCON

| product | barrier (kcal/mol) |
|---|---|
| C=CC(C)C.N=O | 47.5 ± 0.5 |